Computed reactant, transition state and product (gas phase, electronic energies; from a machine-learned potential, ±0.6 kcal/mol)

O=C=C(CCl)C1=CC1 → O=CC(CCl)=C1C=C1 ([1,5] hydrogen shift)

Reactant (Å):
O -0.81 2.16 2.01
C -0.54 1.50 1.10
C -0.20 0.76 0.05
C -0.32 1.34 -1.31
Cl -1.75 0.72 -2.20
C 0.22 -0.59 0.27
C 0.60 -1.74 -0.21
C 0.50 -1.64 1.29
H 0.54 1.07 -1.91
H -0.41 2.43 -1.29
H 0.81 -2.38 -1.04
H 1.40 -1.58 1.89
H -0.34 -2.12 1.80

Transition state (Å), 52.4 kcal/mol above it:
O -0.88 1.56 1.95
C -0.43 0.75 1.22
C 0.15 0.60 -0.09
C -0.27 1.50 -1.19
Cl -1.53 0.74 -2.25
C 0.58 -0.71 -0.16
C 0.46 -2.05 -0.18
C 0.60 -1.47 1.09
H 0.56 1.73 -1.85
H -0.70 2.42 -0.81
H 0.24 -2.92 -0.78
H 1.31 -1.58 1.89
H -0.39 -0.64 1.62

Product (Å), at -1.9 kcal/mol:
O -0.77 2.29 1.58
C -0.35 1.16 1.44
C -0.13 0.50 0.17
C -0.47 1.22 -1.09
Cl -1.60 0.28 -2.13
C 0.34 -0.76 0.17
C 0.72 -1.95 -0.51
C 0.78 -1.95 0.81
H 0.40 1.41 -1.72
H -0.96 2.16 -0.86
H 0.85 -2.47 -1.44
H 0.99 -2.48 1.72
H -0.09 0.54 2.33

Changing bonds at start, saddle and product (Å; atoms numbered as listed): C8–H13 1.09, 1.40, 3.05; C2–H13 3.69, 1.45, 1.11